Isomers, calculated energies in kJ/mol (gas phase, electronic energies; best shapes found; from a machine-learned potential, ±2 kJ/mol)

| isomer | energy |
|---|---|
| C/C=C(C)/C=C(\C)Br | 0 |
| C=C(C)/C=C(/Br)CC | 5 |
| C=C(Br)/C=C(/C)CC | 9 |
| C/C(Br)=C\C1(C)CC1 | 36 |
| CCC1(C)C=C(Br)C1 | 37 |

| isomer | energy |
|---|---|
| C/C(S)=C/C(=N)N | 0 |
| CC1CC(=N)NS1 | 4 |
| CC1C=C(N)NS1 | 28 |
| C/C=C\C(N)=[NH+]/[S-] | 85 |

| isomer | energy |
|---|---|
| COC(=O)C(C)Cl | 0 |
| C=C(Cl)C(O)OC | 117 |
| CO[C@H]1O[C@]1(C)Cl | 151 |

| isomer | energy |
|---|---|
| CC(=N)OCC(=O)C=N | 0 |
| C=C(N)OCC(=O)C=N | 47 |
| CC(=N)OCC(O)=C=N | 68 |
| CC1(N)OCC(=C=N)O1 | 78 |
| CC(=N)OC(=C=N)CO | 85 |
| C=C(N)OC(=C=N)CO | 151 |